[1,3] hydrogen shift: 6 computed examples (electronic energies, gas phase; closed-shell steps only; from a machine-learned potential, ±0.6 kcal/mol)

(reaction energy, barrier; kcal/mol)
C=C(N(C)C)C(C)(O)SC | [CH-]=C([NH+](C)C)C(C)(O)SC | 62.6 | 67.4
CC(=O)CC/C(Br)=N\O | C=C(O)CC/C(Br)=N\O | 11.5 | 69.3
CCC#CC(=O)CC(C)=O | C=C(O)CC(=O)C#CCC | 9.5 | 70.7
COC[C@H](N)[C@@H](C)O | CO[CH-][C@H]([NH3+])[C@@H](C)O | 63.2 | 74.5
C[C@H](C=O)[C@@H]1SCCC1=O | CC(C=O)C1=C(O)CCS1 | 8.6 | 74.8
OCCC/C=N/O | O=NCCCCO | 16.0 | 77.7